Calculated start, saddle point and product (gas phase, electronic energies; from a machine-learned potential, ±0.03 eV)

CC1=CCC=CC1(C)Cl → Cc1ccccc1C.Cl (loss of hydrogen chloride)

Reactant (Å):
C -1.37 -1.31 1.15
C -0.35 -0.71 0.23
C 0.05 -1.34 -0.87
C 1.05 -0.82 -1.85
C 1.54 0.55 -1.51
C 1.15 1.20 -0.41
C 0.19 0.65 0.59
C -0.90 1.66 0.90
Cl 1.15 0.46 2.15
H -2.31 -0.75 1.13
H -1.59 -2.33 0.85
H -1.02 -1.31 2.18
H -0.38 -2.32 -1.09
H 0.61 -0.82 -2.85
H 1.90 -1.51 -1.91
H 2.24 1.02 -2.19
H 1.54 2.18 -0.19
H -1.52 1.33 1.73
H -1.52 1.79 0.01
H -0.46 2.62 1.16

Transition state (Å), 1.14 eV above it:
C -1.80 -1.05 0.74
C -0.67 -0.55 -0.09
C -0.05 -1.32 -1.02
C 1.22 -0.86 -1.57
C 1.38 0.58 -1.70
C 0.75 1.35 -0.78
C -0.07 0.72 0.20
C -0.56 1.52 1.36
Cl 1.95 -0.42 1.43
H -2.62 -0.33 0.81
H -2.20 -1.98 0.32
H -1.45 -1.26 1.75
H -0.36 -2.34 -1.19
H 1.67 -1.47 -2.34
H 1.83 -0.95 -0.55
H 2.11 0.99 -2.37
H 0.95 2.41 -0.69
H -0.64 0.90 2.24
H -1.54 1.93 1.12
H 0.12 2.34 1.57

Product (Å), at -0.86 eV:
C -1.75 -1.07 0.73
C -0.65 -0.50 -0.11
C -0.05 -1.28 -1.10
C 0.99 -0.78 -1.88
C 1.44 0.51 -1.67
C 0.85 1.30 -0.69
C -0.19 0.81 0.10
C -0.80 1.66 1.17
Cl 2.63 -1.19 1.58
H -2.65 -0.46 0.68
H -2.01 -2.08 0.41
H -1.46 -1.12 1.78
H -0.40 -2.29 -1.26
H 1.45 -1.41 -2.64
H 2.06 -0.71 0.54
H 2.25 0.91 -2.27
H 1.20 2.31 -0.52
H -0.70 1.19 2.15
H -1.87 1.82 1.00
H -0.32 2.64 1.21

Bond lengths, start to saddle to product (Å; atoms in order): C4–H15 1.10, 1.20, 2.65; C7–Cl9 1.84, 2.63, 3.76; Cl9–H15 4.58, 2.05, 1.28